Calculated reactions (electronic energies, gas phase; closed-shell steps only; from a machine-learned potential)

Reactant: COCCCN
Product: C=CCOC.N
Barrier: 3.04 ± 0.02 eV

Reactant: COCCCN
Product: C=CCN.CO
Barrier: 3.11 ± 0.02 eV

Reactant: COCCCN
Product: C=O.CCCN
Barrier: 3.82 ± 0.09 eV

Reactant: COCCCN
Product: C1CNC1.CO
Barrier: 3.86 ± 0.09 eV

Reactant: COCCCN
Product: C.NCCC=O
Barrier: 3.92 ± 0.09 eV

Reactant: COCCCN
Product: COCCC=N.[H][H]
Barrier: 4.62 ± 0.02 eV

Reactant: COCCCN
Product: C=N.CCOC
Barrier: 4.65 ± 0.02 eV

Reactant: NCCCN
Product: C=CCN.N
Barrier: 3.16 ± 0.02 eV

Reactant: NCCCN
Product: N/C=C\CN.[H][H]
Barrier: 4.32 ± 0.09 eV

Reactant: NCCCN
Product: N=CCCN.[H][H]
Barrier: 4.53 ± 0.02 eV

Reactant: NCCCN
Product: C=N.CCN
Barrier: 4.55 ± 0.02 eV

Reactant: C=CCCC(N)c1ccncc1
Product: C=CC=C.N/C=C1\C=CN=CC1
Barrier: 2.98 ± 0.04 eV

Reactant: C=CCCC(N)c1ccncc1
Product: C=CCC[C@H]1N[C@@]12C=CN=CC2
Barrier: 3.79 ± 0.04 eV

Reactant: CSC(N)CBr
Product: CS.N=CCBr
Barrier: 2.27 ± 0.02 eV

Reactant: CSC(N)CBr
Product: Br.C=C(N)SC
Barrier: 2.58 ± 0.02 eV

Reactant: CSC(N)CBr
Product: Br.C=CN.C=S
Barrier: 2.71 ± 0.02 eV

Reactant: CSC(N)CBr
Product: CSC([NH3+])[CH-]Br
Barrier: 2.88 ± 0.02 eV